Calculated reaction energies (electronic energies, gas phase; reactants and products apart; closed-shell steps only)

CC(C)[C@]1(Cl)C=C[C@@H]1O
- CC(C)/C(Cl)=C\C=C\O: energy change -11.2 ± 0.6 kcal/mol
- C=CC(Cl)(C=O)C(C)C: energy change -12.8 ± 0.6 kcal/mol


C=C/C=C(\C=O)CC
- C/C=C\C(=C=O)CC: energy change +3.5 ± 0.3 kcal/mol
- C=C=C/C(=C\O)CC: energy change +20.6 ± 0.3 kcal/mol
- CCC1C=CCC1=O: energy change -17.1 ± 0.3 kcal/mol
- CC[C@]12C=CC[C@H]1O2: energy change +7.2 ± 0.3 kcal/mol
- C/C=C\C(C=O)=C\C: energy change +2.5 ± 0.3 kcal/mol
- C=C=CC1(CC)CO1: energy change +37.6 ± 0.3 kcal/mol


C#CB/C(S)=C(\C)N
- C=C=[BH-]C(=S)C(C)=[NH2+]: energy change +28.5 ± 2.1 kcal/mol
- C#C[BH-]1SC1C(C)=[NH2+]: energy change -7.3 ± 0.6 kcal/mol
- C=C=[BH-]C(=[SH+])C(=C)N: energy change +31.5 ± 0.6 kcal/mol


O=C1CCN=C1Cl
- [O-]C1=C(Cl)[NH+]=CC1: energy change +26.6 ± 0.5 kcal/mol
- OC1=CCN=C1Cl: energy change +5.3 ± 0.5 kcal/mol
- O=C=CC/N=C/Cl: energy change +25.4 ± 0.5 kcal/mol
- C=C/N=C(/Cl)C=O: energy change +25.9 ± 0.5 kcal/mol
- C/C=N\C(Cl)=C=O: energy change +32.3 ± 0.5 kcal/mol
- OC1=C(Cl)N=CC1: energy change +10.2 ± 0.5 kcal/mol


C=C(Cl)[C@H](O)[C@H](C)F
- C=CC(O)C(=C)Cl.F: energy change +18.4 ± 0.6 kcal/mol
- C/C(Cl)=C/O.C=CF: energy change +22.9 ± 0.6 kcal/mol
- C/C(Cl)=C\O.C=CF: energy change +27.2 ± 0.6 kcal/mol
- C[C@H](F)[C@H]1O[C@]1(C)Cl: energy change +8.7 ± 0.6 kcal/mol
- C=C=C(O)C(C)F.Cl: energy change +31.1 ± 0.6 kcal/mol
- C=CCl.CC(F)C=O: energy change +19.8 ± 0.6 kcal/mol
- C[C@@]1(Cl)C[C@H](F)[C@H]1O: energy change +0.5 ± 0.6 kcal/mol


C=C/C=C(\C(=O)O)C(=O)Cl
- O=C(Cl)C1=C(O)OCC=C1: energy change -2.2 ± 0.7 kcal/mol
- O=C=C(/C=C\CO)C(=O)Cl: energy change +21.6 ± 0.7 kcal/mol
- C=C=CC(C(=O)Cl)=C(O)O: energy change +22.2 ± 0.7 kcal/mol
- CC1C=C(C(=O)Cl)C(=O)O1: energy change -9.4 ± 0.7 kcal/mol


NC(=O)C1=CB1.S=C=C1C=CO1
- NC(=O)C12[BH-]3C1C1C=C(C2=S)[O+]31: energy change -24.8 ± 0.8 kcal/mol
- NC(=O)C12[BH-]3C1C(=S)C1=CC2[O+]31: energy change -26.4 ± 0.8 kcal/mol
- NC(=O)[C@]12B[C@H]1C(=S)C1=C[C@@H]2O1: energy change -5.2 ± 0.8 kcal/mol


COC1=C(S[C@](C)([SiH3])Br)[C@H]1C
- C/C=C(\[C]SC(C)([SiH3])Br)OC: energy change +7.2 ± 0.8 kcal/mol
- C/C=C(/[C]SC(C)([SiH3])Br)OC: energy change +6.4 ± 0.8 kcal/mol
- C=C([SiH3])Br.CO[C@@H]1C(=S)[C@H]1C: energy change +13.7 ± 0.8 kcal/mol